Computed reactions, easiest found (electronic energies, gas phase; reactants and products apart; machine-learned potential)

Start: C=CNONC.OC1=C(S)C1
* CNON[C@@H](C)[C@@]1(O)CC1=S, reaction energy -2.01 ± 0.03 eV; barrier 0.15 ± 0.03 eV  (addition)
* CNO/N=C/C[C@@]1(S)C[C@@H]1O, reaction energy -2.58 ± 0.03 eV; barrier 0.98 ± 0.03 eV  (addition)
Start: C/C(=C\Br)S/C(C)=N/C1=NC1
* C=C(/N=C1/CN1)S/C(C)=C/Br, reaction energy 0.31 ± 0.03 eV; barrier 1.57 ± 0.03 eV  ([1,5] hydrogen shift)
* C=C(N=C=NC)S/C(C)=C/Br, reaction energy -0.81 ± 0.03 eV; barrier 1.99 ± 0.03 eV
* C=C=NC1=NC1.CC(=S)CBr, reaction energy 1.57 ± 0.03 eV; barrier 2.89 ± 0.03 eV
Start: C=C/C=C1/CS1
* C=C1C=CCS1, reaction energy -1.13 ± 0.02 eV; barrier 1.25 ± 0.09 eV  ([1,5] shift of a group)
* C1=CC2(C1)CS2, reaction energy 0.21 ± 0.02 eV; barrier 2.07 ± 0.02 eV  (ring closure (ring of 4))